Calculated relative energies of isomers, eV (electronic energies, gas phase; best shapes found; from a machine-learned potential)

| isomer | energy |
|---|---|
| CCC1COCCN1C | 0.00 |
| CCC(C=O)N(C)CC | 0.16 ± 0.03 |
| CC1COCCN(C)C1 | 0.20 ± 0.03 |
| CCC(C)N(C)CC=O | 0.22 ± 0.03 |
| C=C(CC)N(C)CCO | 0.35 ± 0.03 |
| CCC1CO[CH-]C[NH+]1C | 3.07 ± 0.03 |

| isomer | energy |
|---|---|
| CC1=C(C2CC2)CN=C1F | 0.00 |
| C=NC(C)(F)C#CC(=C)C | 1.52 ± 0.03 |
| C=NC(C)(F)C#CC1CC1 | 1.93 ± 0.03 |
| CN1C(=C=C2CC2)C1(C)F | 3.36 ± 0.03 |

| isomer | energy |
|---|---|
| C[C@H]1OBSC[C@H]1F | 0.00 |
| C=CC(F)CSBO | 0.64 ± 0.02 |
| C[C@@H](F)[C@H](O)CB=S | 1.03 ± 0.02 |
| O[C@@H]1CBSC[C@H]1F | 1.13 ± 0.02 |

| isomer | energy |
|---|---|
| CC1C=CC(=O)C1 | 0.00 |
| C/C=C/CC=C=O | 1.18 ± 0.01 |
| C[C@]12C[C@H]1CC2=O | 1.24 ± 0.01 |
| C[C@H]1[C@@H]2CC(=O)[C@H]12 | 1.32 ± 0.01 |
| C[C@@H]1C[C@H]1C=C=O | 1.42 ± 0.01 |
| C[C@@H]1C[C@H]1C#CO | 2.70 ± 0.01 |

| isomer | energy |
|---|---|
| CC(F)C(=O)SC(C)(C)CO | 0.00 |
| CC(F)C(=S)OC(C)(C)CO | 0.49 ± 0.03 |
| C/C(F)=C(\O)SC(C)(C)CO | 0.62 ± 0.03 |

| isomer | energy |
|---|---|
| CC(C)=NN(C)C | 0.00 |
| C=C(C)NN(C)C | 0.34 ± 0.02 |
| [CH2-][NH+](C)N=C(C)C | 2.55 ± 0.02 |